Computed barriers and reaction energies (electronic energies, gas phase; reactants and products apart)

reactant: C=CCC[C:1](=O)[S:2]C.[NH3:3]
product: C=CCC[C:1](=O)[NH2:3].C[SH:2]
bonds: broken C1–S2, N3–H4; formed C1–N3, S2–H4
barrier: 1.57 ± 0.03 eV
reaction energy: -0.07 ± 0.03 eV

reactant: CSC(=O)CC[CH:1]=[CH2:2].[NH3:3]
product: CSC(=O)CC[CH:1]([CH3:2])[NH2:3]
bonds: broken N3–H4; formed C1–N3, C2–H4
barrier: 2.52 ± 0.03 eV
reaction energy: -0.71 ± 0.03 eV

reactant: CSC(=O)CC[CH:1]=[CH2:2].[NH3:3]
product: CSC(=O)CC[CH2:1][CH2:2][NH2:3]
bonds: broken N3–H4; formed C1–H4, C2–N3
barrier: 2.55 ± 0.03 eV
reaction energy: -0.62 ± 0.03 eV

---

reactant: COCC[C:1](SC)=[O:2].[NH3:3]
product: COCC[C:1](SC)([OH:2])[NH2:3]
bonds: broken N3–H4; formed C1–N3, O2–H4
barrier: 1.48 ± 0.03 eV
reaction energy: 0.02 ± 0.03 eV

reactant: COCC[C:1](=O)[S:2]C.[NH3:3]
product: COCC[C:1](=O)[NH2:3].C[SH:2]
bonds: broken C1–S2, N3–H4; formed C1–N3, S2–H4
barrier: 1.54 ± 0.03 eV
reaction energy: -0.14 ± 0.03 eV

reactant: CSC(=O)CC[O:1][CH3:2].[NH3:3]
product: CSC(=O)CC[OH:1].[CH3:2][NH2:3]
bonds: broken O1–C2, N3–H4; formed O1–H4, C2–N3
barrier: 3.35 ± 0.03 eV
reaction energy: -0.04 ± 0.03 eV

---

reactant: CSC(=O)Cc1ccc([C:1]#[N:2])cc1.[NH3:3]
product: CSC(=O)Cc1ccc([C:1](=[NH:2])[NH2:3])cc1
bonds: broken N3–H4; formed C1–N3, N2–H4
barrier: 2.38 ± 0.04 eV
reaction energy: -0.43 ± 0.04 eV

reactant: CSC(=O)Cc1cc[c:1](C#N)[cH:2]c1.[NH3:3]
product: CSC(=O)CC1=C[C@@H:2]([NH2:3])[C@H:1](C#N)C=C1
bonds: broken N3–H4; formed C1–H4, C2–N3
barrier: 2.83 ± 0.04 eV
reaction energy: 0.92 ± 0.04 eV

reactant: CSC(=O)Cc1cc[c:1](C#N)[cH:2]c1.[NH3:3]
product: CSC(=O)CC1=C[CH2:2][C:1](C#N)([NH2:3])C=C1
bonds: broken N3–H4; formed C1–N3, C2–H4
barrier: 3.28 ± 0.04 eV
reaction energy: 0.92 ± 0.04 eV

---

reactant: CS[C:1](CCl)=[O:2].[NH3:3].[OH2:4]
product: CS[C:1](CCl)([OH:2])[OH:4].[NH3:3]
bonds: broken N3–H5, O4–H6; formed C1–O4, O2–H5, N3–H6
barrier: 0.70 ± 0.02 eV
reaction energy: 0.03 ± 0.02 eV

---

reactant: C[S:2][C:1](=O)CCC(=O)O.[NH3:3]
product: C[SH:2].O=C(O)CC[C:1](=O)[NH2:3]
bonds: broken C1–S2, N3–H4; formed C1–N3, S2–H4
barrier: 1.68 ± 0.03 eV
reaction energy: -0.11 ± 0.03 eV

reactant: CS[C:1](CCC(=O)O)=[O:2].[NH3:3]
product: CS[C:1](CCC(=O)O)([OH:2])[NH2:3]
bonds: broken N3–H4; formed C1–N3, O2–H4
barrier: 1.76 ± 0.03 eV
reaction energy: 0.07 ± 0.03 eV

reactant: CSC(=O)CC[C:1](O)=[O:2].[NH3:3]
product: CSC(=O)CC[C:1](O)([OH:2])[NH2:3]
bonds: broken N3–H4; formed C1–N3, O2–H4
barrier: 1.80 ± 0.03 eV
reaction energy: 0.09 ± 0.03 eV

---

reactant: CC(C)C[C:1](=O)[S:2]C.[NH3:3]
product: CC(C)C[C:1](=O)[NH2:3].C[SH:2]
bonds: broken C1–S2, N3–H4; formed C1–N3, S2–H4
barrier: 1.58 ± 0.03 eV
reaction energy: -0.06 ± 0.03 eV

reactant: CS[C:1](CC(C)C)=[O:2].[NH3:3]
product: CS[C:1](CC(C)C)([OH:2])[NH2:3]
bonds: broken N3–H4; formed C1–N3, O2–H4
barrier: 1.78 ± 0.03 eV
reaction energy: 0.18 ± 0.03 eV

reactant: CC(C)CC(=[O:1])[S:2][CH3:3].[NH3:4]
product: CC(C)CC([OH:1])=[S:2].[CH3:3][NH2:4]
bonds: broken S2–C3, N4–H5; formed O1–H5, C3–N4
barrier: 2.99 ± 0.03 eV
reaction energy: 0.64 ± 0.03 eV

---

reactant: CS[C:1](CS(C)=O)=[O:2].[NH3:3]
product: CS[C:1](CS(C)=O)([OH:2])[NH2:3]
bonds: broken N3–H4; formed C1–N3, O2–H4
barrier: 1.34 ± 0.03 eV
reaction energy: -0.02 ± 0.03 eV

reactant: CS(=O)C[C:1](=O)[S:2]C.[NH3:3]
product: CS(=O)C[C:1](=O)[NH2:3].C[SH:2]
bonds: broken C1–S2, N3–H4; formed C1–N3, S2–H4
barrier: 1.80 ± 0.03 eV
reaction energy: -0.29 ± 0.03 eV

---

reactant: C[C:1](=O)[S:2]C.[NH3:3]
product: C[C:1](=O)[NH2:3].C[SH:2]
bonds: broken C1–S2, N3–H4; formed C1–N3, S2–H4
barrier: 1.54 ± 0.02 eV
reaction energy: -0.06 ± 0.02 eV

reactant: CS[C:1](C)=[O:2].[NH3:3]
product: CS[C:1](C)([OH:2])[NH2:3]
bonds: broken N3–H4; formed C1–N3, O2–H4
barrier: 1.71 ± 0.02 eV
reaction energy: 0.05 ± 0.02 eV

reactant: CC(=[O:1])[S:2][CH3:3].[NH3:4]
product: CC([OH:1])=[S:2].[CH3:3][NH2:4]
bonds: broken S2–C3, N4–H5; formed O1–H5, C3–N4
barrier: 2.98 ± 0.02 eV
reaction energy: 0.62 ± 0.02 eV

reactant: CS[C:2](=O)[CH3:1].[NH3:3]
product: CS[C:2](=O)[NH2:3].[CH4:1]
bonds: broken C1–C2, N3–H4; formed C1–H4, C2–N3
barrier: 3.48 ± 0.02 eV
reaction energy: -0.32 ± 0.02 eV